Computed reactions, easiest found (gas phase, no zero-point energy; reactants and products apart; closed-shell steps only)

reactant: N[C@]1(O)CC[C@@H]1S
product: N.O=C1CCC1S
reaction energy: 10.8 ± 0.5 kcal/mol
barrier: 39.2 ± 0.5 kcal/mol

reactant: N[C@]1(O)CC[C@@H]1S
product: NC(=O)CCCS
reaction energy: -26.5 ± 0.5 kcal/mol
barrier: 50.5 ± 0.5 kcal/mol

reactant: N[C@]1(O)CC[C@@H]1S
product: CCC(S)C(N)=O
reaction energy: -26.5 ± 0.5 kcal/mol
barrier: 59.3 ± 0.6 kcal/mol

reactant: N[C@]1(O)CC[C@@H]1S
product: N=C1CCC1S.O
reaction energy: 14.9 ± 0.5 kcal/mol
barrier: 60.3 ± 0.5 kcal/mol

reactant: N[C@]1(O)CC[C@@H]1S
product: CCC(S)C(=N)O
reaction energy: -14.2 ± 0.5 kcal/mol
barrier: 68.2 ± 2.1 kcal/mol

reactant: N[C@]1(O)CC[C@@H]1S
product: CCC(N)(O)C=S
reaction energy: -2.5 ± 0.5 kcal/mol
barrier: 68.2 ± 0.5 kcal/mol

reactant: N[C@]1(O)CC[C@@H]1S
product: N=C(O)CCCS
reaction energy: -13.9 ± 0.5 kcal/mol
barrier: 78.1 ± 0.5 kcal/mol

---

reactant: C=C1COCNC1=C=S
product: S=C1CC2=C1NCOC2
reaction energy: -4.9 ± 0.6 kcal/mol
barrier: 27.9 ± 0.7 kcal/mol

reactant: C=C1COCNC1=C=S
product: C=C1COCN=C1[C]S
reaction energy: 28.9 ± 0.7 kcal/mol
barrier: 40.1 ± 0.6 kcal/mol

reactant: C=C1COCNC1=C=S
product: C=C(C)C(=C=S)NC=O
reaction energy: -22.0 ± 0.7 kcal/mol
barrier: 61.5 ± 0.6 kcal/mol

reactant: C=C1COCNC1=C=S
product: CC1=C(C#[S+])[N-]COC1
reaction energy: 34.3 ± 2.1 kcal/mol
barrier: 86.2 ± 2.1 kcal/mol

reactant: C=C1COCNC1=C=S
product: CC12COCN1C2=C=S
reaction energy: 14.4 ± 0.6 kcal/mol
barrier: 87.9 ± 0.6 kcal/mol

---

reactant: C1OC2(CN2)P1.C=C1CPC1=C
product: CC1=C(CP2COC23CN3)PC1
reaction energy: -34.4 ± 0.8 kcal/mol
barrier: 25.3 ± 2.2 kcal/mol

reactant: C1OC2(CN2)P1.C=C1CPC1=C
product: CC1=C(C[C@H]2O[C@]3(CN3)P2)PC1
reaction energy: -32.4 ± 0.8 kcal/mol
barrier: 45.9 ± 2.2 kcal/mol

reactant: C1OC2(CN2)P1.C=C1CPC1=C
product: CC1=C(C[C@H]2N[C@@]23OCP3)CP1
reaction energy: -30.8 ± 0.8 kcal/mol
barrier: 53.6 ± 0.8 kcal/mol

---

reactant: COC(NC1CCC1)C(=O)O
product: COC(O)(O)/C=N/C1CCC1
reaction energy: 9.2 ± 0.8 kcal/mol
barrier: 39.0 ± 0.8 kcal/mol

reactant: COC(NC1CCC1)C(=O)O
product: CO/C(=[NH+]\C1CCC1)C(=O)[O-].[H][H]
reaction energy: 27.8 ± 0.8 kcal/mol
barrier: 56.9 ± 0.8 kcal/mol

reactant: COC(NC1CCC1)C(=O)O
product: CO.O=C(O)/C=N\C1CCC1
reaction energy: 16.5 ± 0.8 kcal/mol
barrier: 62.9 ± 0.8 kcal/mol

reactant: COC(NC1CCC1)C(=O)O
product: CCC/C=N/C(OC)C(=O)O
reaction energy: -9.3 ± 0.8 kcal/mol
barrier: 87.2 ± 0.8 kcal/mol

---

reactant: CC1(/C=C/Cl)CN1CO
product: C/C(=C/CCl)C/N=C/O
reaction energy: -25.8 ± 0.6 kcal/mol
barrier: 30.3 ± 0.7 kcal/mol

reactant: CC1(/C=C/Cl)CN1CO
product: C=O.CC1(/C=C/Cl)CN1
reaction energy: 17.9 ± 0.6 kcal/mol
barrier: 43.9 ± 0.6 kcal/mol

reactant: CC1(/C=C/Cl)CN1CO
product: CC1=CC(Cl)CN1CO
reaction energy: -31.7 ± 0.6 kcal/mol
barrier: 44.7 ± 0.6 kcal/mol

reactant: CC1(/C=C/Cl)CN1CO
product: C=NC(C)(/C=C/Cl)CO
reaction energy: -11.2 ± 0.6 kcal/mol
barrier: 64.3 ± 0.6 kcal/mol

---

reactant: O=C(O)C(NB(O)O)c1ccc(F)cc1
product: O=C=O.OB(O)NCc1ccc(F)cc1
reaction energy: -2.5 ± 1.1 kcal/mol
barrier: 79.8 ± 1.1 kcal/mol

---

reactant: O=C(O)C(NCCO)C(F)F
product: O=C=O.OCCNCC(F)F
reaction energy: -5.7 ± 0.8 kcal/mol
barrier: 70.8 ± 0.8 kcal/mol

reactant: O=C(O)C(NCCO)C(F)F
product: N=CCO.OC(O)=CC(F)F
reaction energy: 33.1 ± 0.8 kcal/mol
barrier: 72.8 ± 0.8 kcal/mol

reactant: O=C(O)C(NCCO)C(F)F
product: OCCNC(=C(O)O)C(F)F
reaction energy: 17.0 ± 0.8 kcal/mol
barrier: 74.4 ± 0.8 kcal/mol

reactant: O=C(O)C(NCCO)C(F)F
product: C=CNC(C(=O)O)C(F)F.O
reaction energy: 8.4 ± 0.8 kcal/mol
barrier: 74.6 ± 0.8 kcal/mol

reactant: O=C(O)C(NCCO)C(F)F
product: O.O=C=C(NCCO)C(F)F
reaction energy: 40.1 ± 0.8 kcal/mol
barrier: 82.2 ± 0.8 kcal/mol

reactant: O=C(O)C(NCCO)C(F)F
product: C=O.CNC(C(=O)O)C(F)F
reaction energy: 20.0 ± 0.8 kcal/mol
barrier: 103.0 ± 0.8 kcal/mol

---

reactant: CO/C(C)=C(/S)C=O
product: COC1(C)OC=C1S
reaction energy: 22.9 ± 0.6 kcal/mol
barrier: 43.1 ± 0.6 kcal/mol

reactant: CO/C(C)=C(/S)C=O
product: CO/C=C(/S)C(C)=O
reaction energy: -1.1 ± 0.6 kcal/mol
barrier: 57.6 ± 0.6 kcal/mol

---

reactant: N/C(CO)=N\O
product: NC1(NO)CO1
reaction energy: 28.4 ± 0.4 kcal/mol
barrier: 45.5 ± 0.4 kcal/mol

reactant: N/C(CO)=N\O
product: N/C(CO)=[NH+]\[O-]
reaction energy: 12.9 ± 0.4 kcal/mol
barrier: 55.4 ± 0.4 kcal/mol

reactant: N/C(CO)=N\O
product: N=C=NCO.O
reaction energy: -10.0 ± 0.4 kcal/mol
barrier: 55.5 ± 0.4 kcal/mol

reactant: N/C(CO)=N\O
product: N/C(=C\O)NO
reaction energy: 17.8 ± 0.4 kcal/mol
barrier: 65.6 ± 0.4 kcal/mol

reactant: N/C(CO)=N\O
product: N=C(CO)NO
reaction energy: 11.4 ± 0.4 kcal/mol
barrier: 73.3 ± 0.4 kcal/mol

reactant: N/C(CO)=N\O
product: N=C(CO)N=O.[H][H]
reaction energy: 57.1 ± 2.0 kcal/mol
barrier: 91.8 ± 0.5 kcal/mol

reactant: N/C(CO)=N\O
product: C=O.N/C=N\O
reaction energy: 23.3 ± 0.4 kcal/mol
barrier: 98.9 ± 0.4 kcal/mol

---

reactant: CC(=O)CNC(C(=O)O)c1ccc(C)cc1
product: CC(=O)CNCc1ccc(C)cc1.O=C=O
reaction energy: -4.2 ± 1.1 kcal/mol
barrier: 76.5 ± 1.1 kcal/mol

---

reactant: NC1C=NNC1
product: C1=CN=NC1.N
reaction energy: 12.7 ± 0.4 kcal/mol
barrier: 52.2 ± 0.5 kcal/mol

reactant: NC1C=NNC1
product: C=[NH+][N-]/C=C\N
reaction energy: 32.0 ± 0.4 kcal/mol
barrier: 54.8 ± 0.5 kcal/mol

reactant: NC1C=NNC1
product: NC1=C[N-][NH2+]C1
reaction energy: 40.5 ± 0.4 kcal/mol
barrier: 59.4 ± 0.4 kcal/mol

reactant: NC1C=NNC1
product: N.c1cn[nH]c1
reaction energy: -14.4 ± 0.4 kcal/mol
barrier: 65.4 ± 0.4 kcal/mol

reactant: NC1C=NNC1
product: [C-]#[N+]NCCN
reaction energy: 29.7 ± 0.4 kcal/mol
barrier: 74.4 ± 0.4 kcal/mol

reactant: NC1C=NNC1
product: NC1[C]NNC1
reaction energy: 37.3 ± 0.4 kcal/mol
barrier: 74.9 ± 0.4 kcal/mol

reactant: NC1C=NNC1
product: C1NN[C@H]2N[C@@H]12
reaction energy: 24.6 ± 0.4 kcal/mol
barrier: 83.9 ± 0.5 kcal/mol

reactant: NC1C=NNC1
product: CN/N=C\C=N
reaction energy: 10.1 ± 0.4 kcal/mol
barrier: 102.6 ± 0.4 kcal/mol

---

reactant: Br.CC(C)C1=CC(=O)C=CC1=O
product: CC(C)C1=CC(O)(Br)C=CC1=O
reaction energy: -5.2 ± 0.9 kcal/mol
barrier: 17.3 ± 0.8 kcal/mol

reactant: Br.CC(C)C1=CC(=O)C=CC1=O
product: CC(C)C1(Br)CC(=O)C=CC1=O
reaction energy: -11.0 ± 0.9 kcal/mol
barrier: 36.4 ± 0.9 kcal/mol

reactant: Br.CC(C)C1=CC(=O)C=CC1=O
product: CC(C)[C@H]1C(=O)C=CC(=O)[C@@H]1Br
reaction energy: -9.9 ± 0.9 kcal/mol
barrier: 43.0 ± 0.9 kcal/mol